Calculated reactions, lowest barriers found (electronic energies, gas phase; relative to separate molecules; ±4 kJ/mol)

product, barrier, reaction energy (kJ/mol)

COC(=O)/C=C/N(C)C.COO
COOC(CC(=O)OC)N(C)C	138	-55